Isomers, calculated energies in kcal/mol (electronic energies, gas phase; best shapes found; machine-learned potential, ±0.6 kcal/mol)

isomer,energy
C=N[C@@]1(N)COC[C@@H]1C,0.0
C=NC(N)(CO)C(=C)C,7.0
C=NC1(N)COC1(C)C,13.3
C=NC([NH3+])([CH-]O)C(=C)C,75.1

---

isomer,energy
CC(B(O)O)C(=O)[O-],0.0
CC1C(=O)O[B-]1(O)O,6.9
CC(=[B-](O)O)C(=O)O,13.3
C=C[B-](O)(O)C(=O)O,37.8

---

isomer,energy
C=C(C)C(=O)CCCl,0.0
CC(C)=C(O)/C=C/Cl,10.2
C=C(C)/C(O)=C\CCl,12.2
CC1(C)C(=O)C1CCl,24.2

---

isomer,energy
CSCC(=S)CCCBr,0.0
CSC1(CCCBr)CS1,1.6
CS/C(=C/CCBr)CS,5.0